Isomers, calculated energies in kJ/mol (gas phase, electronic energies; best shapes found; machine-learned potential)

NC[C@]1(S)CN=CC[C@@H]1Cl < S[C@]12CNN(CC[C@@H]1Cl)C2 < C[C@@]1(S)CNN=CC[C@@H]1Cl < C=NN1CC[C@H](Cl)[C@@H](S)C1 < CNN1CCC(Cl)C(=S)C1 < S=C1CNN(CCCCl)C1 < S[C@@]12[CH-]N(CC[C@@H]1Cl)[NH2+]C2
0, 62 ± 3, 64 ± 3, 88 ± 3, 127 ± 3, 136 ± 3, 353 ± 3

---

C=CC1=NO[C@H]2OC[C@@H]12 < C=C/C(=[NH+]\[O-])C1=COC1 < C/C=C(/N=O)C1=COC1 < C=CC(N=O)=C1COC1 < O=NC1=CCC12COC2
0, 124 ± 3, 133 ± 3, 153 ± 3, 191 ± 9